Computed reactant, transition state and product (gas phase, electronic energies; ±0.7 kcal/mol)

CC1=C(CO)C(C)(C)ON1 → CC(C)=C(CO)/C(C)=[NH+]\[O-] (ring opening)

Reactant (Å):
C 0.940 1.981 1.795
C 0.865 0.817 0.874
C -0.158 0.276 0.208
C -1.563 0.746 0.171
O -2.392 -0.191 0.862
C 0.384 -0.846 -0.649
C -0.363 -2.160 -0.537
C 0.529 -0.405 -2.103
O 1.698 -1.062 -0.088
N 2.084 0.183 0.541
H -0.045 2.406 1.966
H 1.590 2.752 1.382
H 1.352 1.681 2.760
H -1.896 0.839 -0.868
H -1.638 1.733 0.632
H -3.305 0.066 0.724
H 0.179 -2.935 -1.077
H -1.359 -2.062 -0.970
H -0.467 -2.449 0.505
H 1.157 0.483 -2.159
H -0.445 -0.176 -2.536
H 0.989 -1.200 -2.689
H 2.582 -0.118 1.373

Transition state (Å), 32.9 kcal/mol above it:
C 0.836 1.850 1.818
C 0.888 0.777 0.781
C -0.162 0.337 -0.017
C -1.564 0.608 0.422
O -1.839 -0.071 1.657
C 0.146 -0.692 -0.947
C -0.807 -1.848 -1.075
C 0.915 -0.396 -2.200
O 1.978 -1.029 -0.095
N 1.969 -0.016 0.753
H -0.122 1.828 2.332
H 0.969 2.833 1.368
H 1.623 1.710 2.558
H -2.264 0.279 -0.347
H -1.704 1.685 0.555
H -2.765 0.062 1.870
H -0.258 -2.730 -1.402
H -1.564 -1.640 -1.838
H -1.303 -2.067 -0.132
H 1.588 0.445 -2.062
H 0.201 -0.148 -2.992
H 1.492 -1.265 -2.517
H 2.468 -0.151 1.623

Product (Å), at +10.8 kcal/mol:
C 0.810 1.841 1.569
C 0.901 0.555 0.811
C -0.261 0.001 0.109
C -1.539 0.110 0.888
O -1.332 -0.461 2.178
C -0.178 -0.517 -1.133
C -1.314 -1.193 -1.846
C 1.074 -0.441 -1.949
O 2.326 -1.258 0.437
N 2.024 -0.119 0.910
H 0.083 1.757 2.376
H 0.502 2.657 0.915
H 1.771 2.107 2.009
H -2.353 -0.390 0.369
H -1.813 1.167 0.990
H -2.146 -0.382 2.677
H -0.938 -2.091 -2.337
H -1.710 -0.546 -2.632
H -2.133 -1.485 -1.197
H 1.750 0.335 -1.600
H 0.822 -0.242 -2.992
H 1.612 -1.388 -1.896
H 2.757 0.341 1.455

Changing bonds at start, saddle and product (Å; atoms numbered as listed): C6–O9 1.44, 2.05, 3.05


N=C=NC1=C(Br)CC1 → C=C(Br)C(=C)N=C=N (ring opening)

Reactant (Å):
N 0.232 -1.981 -2.844
C 0.239 -1.710 -1.653
N 0.433 -1.506 -0.464
C 0.203 -0.328 0.218
C 0.297 0.001 1.513
Br 0.766 -0.951 3.041
C -0.112 1.437 1.313
C -0.227 1.064 -0.201
H -0.602 -2.369 -3.256
H 0.657 2.171 1.544
H -1.051 1.722 1.783
H -1.235 1.132 -0.605
H 0.473 1.587 -0.851

Transition state (Å), 37.0 kcal/mol above it:
N 0.591 -1.969 -2.815
C 0.547 -1.629 -1.644
N 0.695 -1.303 -0.475
C 0.123 -0.196 0.148
C 0.130 0.093 1.485
Br 0.169 -1.115 2.920
C -0.042 1.493 1.603
C -0.481 0.942 -0.465
H -0.091 -2.628 -3.163
H 0.706 2.141 1.174
H -0.654 1.926 2.390
H -1.500 1.188 -0.211
H -0.121 1.326 -1.416

Product (Å), at -1.9 kcal/mol:
N 0.950 -2.109 -2.574
C 0.808 -1.557 -1.494
N 0.839 -0.954 -0.434
C -0.029 0.086 -0.045
C -0.076 0.333 1.407
Br -0.341 -1.208 2.475
C 0.033 1.532 1.973
C -0.735 0.826 -0.908
H 0.506 -2.999 -2.739
H 0.221 2.395 1.350
H -0.050 1.664 3.040
H -1.397 1.596 -0.545
H -0.658 0.663 -1.973

Bond lengths, start to saddle to product (Å; atoms in order): C7–C8 1.56, 2.19, 3.06